Calculated start, saddle point and product (gas phase, electronic energies; ±0.6 kcal/mol)

COCC(Br)[Si](C)(C)C → C=CBr.CO[Si](C)(C)C

Reactant (Å):
C -1.32 -1.25 0.15
C -1.20 0.00 -0.68
Br -1.14 -0.45 -2.59
O -0.08 -1.91 0.20
C -0.16 -3.12 0.92
Si 0.29 1.11 -0.26
C -0.04 2.77 -1.04
C 1.89 0.41 -0.90
C 0.33 1.27 1.60
H -2.09 -1.92 -0.25
H -1.63 -0.96 1.17
H -2.12 0.58 -0.57
H -0.87 -3.81 0.44
H 0.83 -3.57 0.92
H -0.48 -2.95 1.95
H 0.77 3.47 -0.83
H -0.97 3.21 -0.65
H -0.14 2.69 -2.12
H 1.85 0.27 -1.98
H 2.71 1.09 -0.67
H 2.10 -0.56 -0.44
H -0.61 1.65 1.99
H 0.53 0.31 2.07
H 1.12 1.96 1.90

Transition state (Å), 45 kcal/mol above it:
C -1.93 -0.98 -0.11
C -2.03 0.34 -0.59
Br -2.53 0.49 -2.44
O -0.23 -1.19 -0.22
C 0.39 -2.31 0.42
Si 0.30 0.52 -0.08
C 0.38 1.85 -1.40
C 2.14 0.07 0.02
C -0.09 1.12 1.65
H -2.21 -1.83 -0.72
H -2.08 -1.12 0.96
H -2.53 1.08 0.00
H -0.24 -3.18 0.24
H 1.38 -2.48 -0.01
H 0.48 -2.14 1.49
H 1.29 2.43 -1.27
H -0.48 2.51 -1.36
H 0.40 1.41 -2.40
H 2.49 -0.42 -0.90
H 2.72 0.99 0.12
H 2.41 -0.57 0.86
H -1.09 1.53 1.77
H 0.03 0.30 2.36
H 0.63 1.89 1.93

Product (Å), at -9 kcal/mol:
C -2.92 -0.05 0.15
C -3.69 0.85 -0.44
Br -3.51 1.31 -2.26
O 0.23 -1.24 -0.38
C 0.37 -2.37 0.47
Si 1.05 0.17 -0.11
C 0.57 1.29 -1.50
C 2.89 -0.15 -0.09
C 0.54 0.89 1.54
H -2.13 -0.58 -0.37
H -3.08 -0.27 1.20
H -4.47 1.41 0.05
H -0.30 -3.14 0.11
H 1.39 -2.76 0.44
H 0.11 -2.13 1.50
H 1.06 2.26 -1.40
H -0.51 1.45 -1.52
H 0.86 0.86 -2.46
H 3.21 -0.63 -1.02
H 3.44 0.79 0.01
H 3.18 -0.79 0.74
H -0.54 1.09 1.55
H 0.76 0.21 2.36
H 1.06 1.82 1.73

Bond lengths, start to saddle to product (Å; atoms in order): C1-O4 1.41, 1.72, 3.41; C2-Si6 1.90, 2.40, 4.80; O4-Si6 3.08, 1.80, 1.65